Calculated relative energies of isomers, kcal/mol (gas phase, electronic energies; best shapes found)

| isomer | energy |
|---|---|
| CCC(C)/C=C(\C)C1=[O+][BH2-]1 | 0 |
| BC1=C(C)[C@H]([C@H](C)CC)O1 | 16 ± 1 |
| [BH2-]=C1[O+]=C([C@H](C)CC)[C@H]1C | 43 ± 1 |

---

| isomer | energy |
|---|---|
| CC1CCCC(F)=C=C1Cl | 0 |
| C=C(C)C(Cl)=C=C(F)CC | 3 ± 1 |
| CC/C=C(\C)C(Cl)=C=CF | 9 ± 1 |
| C[C@H]1C[C@H](C)C(Cl)=C=C1F | 10 ± 1 |
| CC/C=C(/C)C(Cl)=C=CF | 11 ± 1 |
| C[C@H]1C[C@]1(C)C(Cl)=C=CF | 17 ± 1 |
| CCC/C(C)=C(/Cl)C#CF | 22 ± 1 |

---

| isomer | energy |
|---|---|
| CC/N=c1\ocnoc1=N | 0 |
| CC/N=C1\C(=N)ON1C=O | 10 ± 1 |
| CCN=C=C1NOC=NO1 | 68 ± 1 |

---

| isomer | energy |
|---|---|
| CNN1CCC(=S)C1 | 0 |
| C=C(S)CC/N=N/C | 3 ± 1 |
| CNN1CC=C(S)C1 | 3 ± 1 |

---

| isomer | energy |
|---|---|
| CC=C=C/C(C)=C(\C)F | 0 |
| C#C/C=C(/C)C(C)(C)F | 1 ± 1 |
| C=C=C[C@]1(C)C[C@@]1(C)F | 13 ± 1 |
| C=C=C[C@]1(C)C[C@]1(C)F | 13 ± 1 |

---

| isomer | energy |
|---|---|
| CC#CC#CC#CC(C)=O | 0 |
| C=C(O)C#CC#CC#CC | 9 ± 1 |
| CC#CC=C=C=C1CC1=O | 33 ± 1 |
| CC(=O)C1=C=C=C=C=C1C | 46 ± 1 |

---

| isomer | energy |
|---|---|
| NC(=O)C1CCCC1=O | 0 |
| NC(=O)C1=C(O)CCC1 | 1 ± 1 |
| N/C(O)=C1\CCCC1=O | 6 ± 1 |
| N/C(O)=C1/CCCC1=O | 11 ± 1 |
| CCCC1C(=O)NC1=O | 14 ± 1 |
| N=C(O)C1CCCC1=O | 14 ± 1 |
| CCCC(=C=O)C(N)=O | 21 ± 1 |
| N=C1O[C@]2(O)CCC[C@H]12 | 27 ± 1 |

---

| isomer | energy |
|---|---|
| CC1=C(C(=S)Br)COC1 | 0 |
| C=C(C(=S)Br)C(C)C=O | 2 ± 1 |
| CC(C=O)C1=C(Br)SC1 | 6 ± 1 |
| C=C(C(=S)Br)/C(C)=C\O | 7 ± 1 |
| C[C@H]1C2=C(Br)S[C@@H]1OC2 | 40 ± 1 |
| C=C(C(=[SH+])Br)/C(C)=C\[O-] | 47 ± 2 |
| C[C@H]1C2=C(Br)SO[C@@H]1C2 | 57 ± 1 |

---

| isomer | energy |
|---|---|
| N#CC[C@H]1CC[C@@H](Cl)C1=O | 0 |
| N#CCC1=C(O)C(Cl)CC1 | 6 ± 1 |
| N#CCC1CCC(Cl)=C1O | 6 ± 1 |
| N#CCCCCC(Cl)=C=O | 27 ± 1 |
| N=C=C[C@H]1CC[C@@H](Cl)C1=O | 27 ± 1 |

---

| isomer | energy |
|---|---|
| NC1CCC2(NN2)O1 | 0 |
| N=CCCC1(O)NN1 | 6 ± 1 |
| NC(O)CCC1=NN1 | 22 ± 1 |
| CCC(N)OC1=NN1 | 25 ± 1 |